[1,2] shift of a group, calculated (gas phase, no zero-point energy; closed-shell steps only; ±0.7 kcal/mol)

(reaction energy; kcal/mol)
CC[C@]1(N)N[C@@H](Cl)P1 → CCC1(N)NC=[PH]1Cl: 11
CC(=O)O/N=C/C=C/C1CO1 → CC(=O)/[N+]([O-])=C\C=C\C1CO1: 18
N#CCC(=O)C#N → [C-]#[N+]C(=O)CC#N: 14
O=C=C1ONCCOC1=O → O=C=C1C(=O)OCC[NH+]1[O-]: 11
CC(C)(F)OC#CN → CC(C)(F)C([O-])=C=[NH2+]: -10
CO[C@H](CF)O[C@@H](C)SC → C[CH-][S+](C)OC(CF)OC: 40